Loss of carbon dioxide, calculated barrier and reaction energy (electronic energies, gas phase; products apart; closed-shell steps only; machine-learned potential, ±0.7 kcal/mol)

barrier, reaction energy in kcal/mol
[C-]#[N+]C(=O)OC=O | O=C=O.[C-]#[N+]C=O | 41.6 | -13.2
CP(C)CC(Br)CC(=O)O | CC(Br)CP(C)C.O=C=O | 74.8 | -6.8
CC#CCC(Br)C(=O)O | CC#CCCBr.O=C=O | 75.5 | -7.8
O=C(O)CC(Br)Cc1cccs1 | CC(Br)Cc1cccs1.O=C=O | 76.3 | -5.7
CC#CC(Br)CCC(=O)O | CC#CC(Br)CC.O=C=O | 76.4 | -4.4
O=C(O)CCC(Br)c1ccco1 | CCC(Br)c1ccco1.O=C=O | 78.2 | -4.6
O=C(O)CC(Br)CB(O)O | CC(Br)CB(O)O.O=C=O | 78.3 | -6.4
COCC(Br)CCC(=O)O | CCC(Br)COC.O=C=O | 78.3 | -4.4
O=C(O)CCC(Br)c1cccs1 | CCC(Br)c1cccs1.O=C=O | 78.7 | -4.3
C=C[C@@H](F)[C@H](C)C(=O)O | C=CC(F)CC.O=C=O | 79.4 | -5.2